Calculated start, saddle point and product (electronic energies, gas phase; ±0.5 kcal/mol)

CC1=C[C@H]2O[C@@]12F → CC1=C(F)[C@@H]2O[C@H]12 ([1,3] shift of a group)

Reactant (Å):
C 1.45 -0.23 -1.13
C 0.20 0.01 -0.38
C -1.07 -0.45 -0.42
C -1.45 0.24 0.89
O -0.46 -0.25 1.92
C -0.09 0.70 0.96
F 0.46 1.84 1.39
H 1.90 0.71 -1.44
H 2.18 -0.74 -0.50
H 1.27 -0.84 -2.01
H -1.58 -1.17 -1.03
H -2.36 0.66 1.27

Transition state (Å), 18.6 kcal/mol above it:
C 1.45 -0.06 -1.21
C 0.23 0.11 -0.38
C -1.03 -0.44 -0.35
C -1.40 0.17 1.02
O -1.00 -0.68 1.97
C -0.05 0.78 0.84
F 0.72 1.45 1.64
H 1.58 0.78 -1.88
H 2.34 -0.12 -0.57
H 1.39 -0.97 -1.80
H -1.46 -1.28 -0.87
H -2.32 0.75 1.13

Product (Å), at +0.5 kcal/mol:
C 1.54 -0.13 -1.04
C 0.32 0.17 -0.27
C -1.07 -0.48 -0.22
C -1.37 0.28 0.99
O -1.21 -1.16 1.05
C -0.00 0.88 0.82
F 0.70 1.63 1.65
H 1.44 0.17 -2.09
H 2.40 0.39 -0.62
H 1.75 -1.20 -1.03
H -1.74 -0.75 -1.02
H -2.30 0.70 1.32

Bond lengths, start to saddle to product (Å; atoms in order): O5–C6 1.40, 2.08, 2.38; C3–O5 2.42, 2.34, 1.45